O=C=NCF with 5 partners: lowest computed barriers found (gas phase, electronic energies; relative to separate molecules; machine-learned potential, ±0.4 kcal/mol)

| partner | products | barrier (kcal/mol) | reaction energy (kcal/mol) |
|---|---|---|---|
| formic acid | O=CO/C(O)=N\CF | 19.0 | +4.5 |
| hydrogen chloride | O=C(Cl)NCF | 23.9 | -16.2 |
| hydrogen fluoride | O=C(F)NCF | 30.6 | -19.1 |
| silane | O=CN([SiH3])CF | 32.1 | -35.0 |
| nitrone | CN(O)CC(F)N=C=O | 44.7 | -25.1 |